Easiest reactions found, calculated (gas phase, no zero-point energy; products apart)

**COC1(N=S)NC=NO1**

| product | reaction energy (kcal/mol) | barrier (kcal/mol) |
|---|---|---|
| COC12N=S3C(N1)N3O2 | 10 ± 2 | 23 ± 2 |
| C=O.S/N=c1/[nH]cno1 | -12 ± 2 | 24 ± 2 |
| C=O.S/N=c1\[nH]cno1 | -10 ± 2 | 25 ± 2 |
| COC12N=CN(O1)SN2 | -3 ± 2 | 33 ± 2 |

**C[C@]1(Br)NC(=S)[C@H]1[SiH3]**

| product | reaction energy (kcal/mol) | barrier (kcal/mol) |
|---|---|---|
| Br.CC1=NC(=S)C1[SiH3] | 29 ± 1 | 32 ± 1 |
| C/C(Br)=[NH+]\C([S-])=C/[SiH3] | 30 ± 1 | 48 ± 1 |
| C/C(Br)=C/[SiH3].N=C=S | 12 ± 1 | 49 ± 1 |
| C[C@]1(Br)N=C(S)[C@H]1[SiH3] | 12 ± 1 | 49 ± 1 |
| CC1(Br)C=C([S-])[NH+]1[SiH3] | 21 ± 1 | 50 ± 1 |
| CC1(Br)NC(S)=C1[SiH3] | 19 ± 1 | 67 ± 1 |

**C[SiH](N)NCSN**

| product | reaction energy (kcal/mol) | barrier (kcal/mol) |
|---|---|---|
| C=N[SiH](C)N.NS | 29 ± 1 | 51 ± 1 |
| C[Si]1(N)NCSN1.[H][H] | -2 ± 1 | 55 ± 1 |
| C[SiH](N)NC=S.N | -9 ± 1 | 59 ± 1 |

**C=C=CCSCCl**

| product | reaction energy (kcal/mol) | barrier (kcal/mol) |
|---|---|---|
| C=CC=C.S=CCl | 8 ± 1 | 39 ± 1 |
| C=CC(=C)Cl.C=S | 12 ± 1 | 54 ± 1 |
| C#CC=C.SCCl | 25 ± 1 | 66 ± 1 |
| CC1=CCSC1Cl | -36 ± 1 | 80 ± 1 |

**FC#COC1=CC1F**

| product | reaction energy (kcal/mol) | barrier (kcal/mol) |
|---|---|---|
| F/C=C1/C=C(F)[C]O1 | -54 ± 1 | 36 ± 1 |
| C#CC(F)C(F)=C=O | -60 ± 1 | 41 ± 1 |
| F/C=[C-]/[O+]=C1C=C/1F | 22 ± 1 | 54 ± 1 |

**C=NC1=C(C)C(NC)C1**

| product | reaction energy (kcal/mol) | barrier (kcal/mol) |
|---|---|---|
| C=NC(=C)/C(C)=C/NC | -8 ± 1 | 27 ± 1 |
| C=NC(=C)/C(C)=C\NC | -9 ± 1 | 39 ± 1 |
| CN[C@H]1CC2=NC[C@]21C | 30 ± 1 | 56 ± 1 |
| C=N.C=NC1CC=C1C | 24 ± 1 | 58 ± 1 |
| C/N=C1\[C@H]2[C@@H](NC)[C@@]12C | 23 ± 1 | 71 ± 1 |
| CNC/N=C1\CC=C1C | -2 ± 1 | 84 ± 1 |